Calculated reactions (gas phase, electronic energies; closed-shell steps only; from a machine-learned potential, ±0.02 eV)

reactant: C/N=C1/CCC(=S)S1
product: CN=C=CCC(=S)S
barrier: 2.41 eV

reactant: C/N=C1/CCC(=S)S1
product: C=N[C@@]12CC[C@]1(S)S2
barrier: 2.59 eV

reactant: C/N=C1/CCC(=S)S1
product: C/N=C1/CC=C(S)S1
barrier: 2.68 eV

reactant: C/N=C1/CCC(=S)S1
product: CN1C(=S)CCC1=S
barrier: 2.91 eV

reactant: C/N=C1/CCC(=S)S1
product: C/N=C(\S)CC=C=S
barrier: 2.96 eV

reactant: C/N=C1/CCC(=S)S1
product: CNC1=CCC(=S)S1
barrier: 3.10 eV